Isomers, calculated energies in eV (gas phase, no zero-point energy; best shapes found; ±0.03 eV)

| isomer | energy |
|---|---|
| CC(C=N)(CN)CO | 0.00 |
| C[C@@]1(CN)CO[C@@H]1N | 0.33 |
| C[C@@]1(CO)CN[C@H]1N | 0.48 |

| isomer | energy |
|---|---|
| CC(N)N1NCC(=S)S1 | 0.00 |
| CC(N)N1NC=C(S)S1 | 0.41 |
| CC(N)[NH+]1NC=C([S-])S1 | 1.64 |

| isomer | energy |
|---|---|
| CSC(=O)N(S)CO | 0.00 |
| CS/C(=N\CO)OS | 1.32 |
| CSC1(O)OCN1S | 1.40 |

| isomer | energy |
|---|---|
| C/N=C(\C=N)NCC=N | 0.00 |
| C/N=C(/C=N)NCC=N | 0.03 |
| CN=C=CN/N=C\CN | 1.84 |
| C/N=C/[CH-]/[NH+]=N\C1CN1 | 2.21 |
| CN=C=CNNC1CN1 | 2.69 |
| [CH2-]/[NH+]=C\NNC=C=NC | 3.64 |

| isomer | energy |
|---|---|
| CC1C=C(Cl)OC(=O)C1 | 0.00 |
| C/C(=C/C(=O)Cl)CC=O | 0.31 |
| CC(=C/C=O)/C=C(\O)Cl | 0.85 |
| C=C(C)/C=C(/Cl)OC=O | 0.94 |
| C=C1C[C@@H](O)[C@@H]1C(=O)Cl | 1.02 |

| isomer | energy |
|---|---|
| CC/C=C1/CCC(O)C1 | 0.00 |
| CC/C=C(\C)CCC=O | 0.27 |
| CC/C=C(/CC)CC=O | 0.28 |
| C=C(CCC)CCC=O | 0.29 |